Computed reactions, easiest found (gas phase, no zero-point energy; reactants and products apart; closed-shell steps only; from a machine-learned potential)

Start: NOC1=C(CON=C=C=O)C1
  N#CC=O.NOC1=C(C=O)C1   Ea = 17.6 ± 0.8 kcal/mol, ΔE -54.3 ± 0.8 kcal/mol

---

Start: FC1(Cl)C=N1.OCBC1=CS1
  F[C@]1(Cl)N[C@H]1OCBC1=CS1   Ea = 33.5 ± 0.8 kcal/mol, ΔE -24.1 ± 0.8 kcal/mol

---

Start: C/C(CCO)=C(\O)CCl
  C=C(O)/C(C)=C\CO.Cl   Ea = 46.4 ± 0.6 kcal/mol, ΔE +16.7 ± 0.6 kcal/mol
  C=C(C)C(O)CCl.C=O   Ea = 47.5 ± 0.6 kcal/mol, ΔE +21.5 ± 0.6 kcal/mol
  C[C@H]1CCO[C@@]1(O)CCl   Ea = 65.9 ± 0.7 kcal/mol, ΔE -15.7 ± 0.6 kcal/mol
  C=C/C(C)=C(/O)CCl.O   Ea = 71.1 ± 0.6 kcal/mol, ΔE +7.8 ± 0.6 kcal/mol
  CC(=C=O)CCO.CCl   Ea = 97.7 ± 0.7 kcal/mol, ΔE +19.8 ± 0.6 kcal/mol

---

Start: C[C@H](/C=N\[C@@H](ON)OP)CO
  C=C(C)/C=N\C(ON)OP.O   Ea = 75.5 ± 0.8 kcal/mol, ΔE +10.6 ± 0.8 kcal/mol
  C[C@H]([C]N[C@@H](ON)OP)CO   Ea = 84.1 ± 0.8 kcal/mol, ΔE +34.2 ± 0.8 kcal/mol
  C.NO/C(=N/C=C\CO)OP   Ea = 90.8 ± 0.8 kcal/mol, ΔE +9.8 ± 0.8 kcal/mol

---

Start: BrC1=CNOC1.SCN1CCO1
  Br[C@H]1CON[C@@H]1SCN1CCO1   Ea = 35.2 ± 0.8 kcal/mol, ΔE -25.5 ± 0.8 kcal/mol
  BrC1(SCN2CCO2)CNOC1   Ea = 52.3 ± 2.2 kcal/mol, ΔE -23.5 ± 0.8 kcal/mol

---

Start: C=NC([SiH3])ON
  C=NC(N)O[SiH3]   Ea = 41.6 ± 0.4 kcal/mol, ΔE -69.7 ± 0.4 kcal/mol
  NC/N=C\O[SiH3]   Ea = 46.3 ± 2.0 kcal/mol, ΔE -71.4 ± 0.4 kcal/mol
  C/N=C/[SiH3].N=O   Ea = 48.1 ± 0.5 kcal/mol, ΔE +25.6 ± 2.0 kcal/mol
  CN1[SiH2]C1ON   Ea = 53.6 ± 0.4 kcal/mol, ΔE +2.6 ± 0.4 kcal/mol

---

Start: C=C(C)C(=O)Br.C=C=CC(N)O
  C=C1C[C@](C)(C(=O)Br)[C@@H]1[C@@H](N)O   Ea = 23.6 ± 0.9 kcal/mol, ΔE -33.5 ± 0.8 kcal/mol

---

Start: C=C(BO)CC.CC1CP(C)N1
  C=C(CC)[BH-](O)[NH+]1C(C)CP1C   Ea = -3.0 ± 0.8 kcal/mol, ΔE -11.5 ± 0.8 kcal/mol

---

Start: CCN(S)C(O)(F)Cl
  CCN(S)C(=O)F.Cl   Ea = 12.4 ± 0.6 kcal/mol, ΔE -8.2 ± 0.6 kcal/mol
  CCN(S)C(=O)Cl.F   Ea = 28.0 ± 0.6 kcal/mol, ΔE -5.2 ± 0.6 kcal/mol
  CCNS.O=C(F)Cl   Ea = 40.2 ± 0.6 kcal/mol, ΔE +9.0 ± 0.6 kcal/mol
  CC/N=C(/O)F.SCl   Ea = 44.5 ± 0.6 kcal/mol, ΔE +7.9 ± 0.6 kcal/mol
  C=C.OC(F)(Cl)NS   Ea = 78.6 ± 0.6 kcal/mol, ΔE +22.9 ± 0.6 kcal/mol

---

Start: CC1(CNCO)OC1=C=N
  C/C(CNCO)=C(/[O-])C#[NH+]   Ea = 25.4 ± 2.1 kcal/mol, ΔE -6.0 ± 0.7 kcal/mol
  C=O.CC1(CN)OC1=C=N   Ea = 41.2 ± 0.7 kcal/mol, ΔE +17.4 ± 0.7 kcal/mol
  C=C(CNCO)C(O)=C=N   Ea = 52.2 ± 0.7 kcal/mol, ΔE -21.8 ± 0.7 kcal/mol
  C=NCC1(C)OC1=C=N.O   Ea = 60.7 ± 0.7 kcal/mol, ΔE +11.7 ± 0.7 kcal/mol
  C/C(=C/NCO)OC#CN   Ea = 67.4 ± 0.7 kcal/mol, ΔE +1.3 ± 0.7 kcal/mol

---

Start: C=C1C=NCC(=C)N1
  C=C1C=NCC(C)=N1   Ea = 61.8 ± 0.6 kcal/mol, ΔE -6.4 ± 0.6 kcal/mol
  C=C1CN=CC(C)=N1   Ea = 67.4 ± 0.6 kcal/mol, ΔE -1.7 ± 0.6 kcal/mol
  C#C/C=N\CC(C)=N   Ea = 85.0 ± 0.6 kcal/mol, ΔE +32.0 ± 0.6 kcal/mol
  C1=NC[C@]23CC[C@]12N3   Ea = 94.3 ± 2.2 kcal/mol, ΔE +35.6 ± 0.6 kcal/mol
  C=C1C=NCC2CN12   Ea = 108.2 ± 0.6 kcal/mol, ΔE +20.6 ± 0.6 kcal/mol

---

Start: COC(Cl)(OC)OC
  CCl.COC(=O)OC   Ea = 51.9 ± 0.6 kcal/mol, ΔE -14.7 ± 0.6 kcal/mol
  COC1(OC)CO1.Cl   Ea = 51.9 ± 0.6 kcal/mol, ΔE +27.9 ± 0.6 kcal/mol
  COC.COC(=O)Cl   Ea = 74.1 ± 0.6 kcal/mol, ΔE +2.4 ± 0.6 kcal/mol
  COC(C)(OC)OCl   Ea = 75.7 ± 0.6 kcal/mol, ΔE +34.0 ± 0.6 kcal/mol
  C.C=O.COC(=O)Cl   Ea = 88.3 ± 0.6 kcal/mol, ΔE +6.2 ± 0.6 kcal/mol